Computed reactions, easiest found (gas phase, no zero-point energy; reactants and products apart; closed-shell steps only; from a machine-learned potential)

reaction, barrier, reaction energy (kJ/mol)
CC(=O)/C=C(\O)[Si](C)(C)C>>C/C(O)=C/C(=O)[Si](C)(C)C,21 ± 3,11 ± 3
CC(=O)/C=C(\O)[Si](C)(C)C>>C=C(O)CC(=O)[Si](C)(C)C,322 ± 3,72 ± 3
C[C@@H]1O[C@H](C)[C@@H]1Cl>>C=C[C@@H](Cl)[C@@H](C)O,270 ± 2,-25 ± 2
C[C@@H]1O[C@H](C)[C@@H]1Cl>>C/C=C(\Cl)C(C)O,401 ± 2,-35 ± 2
C[C@@H]1C=C[C@@](C)(OC#N)O1>>CC1=C[C@H](N=C=O)[C@@H](C)O1,43 ± 3,-86 ± 3
C[C@@H]1C=C[C@@](C)(OC#N)O1>>C[C@@H]1C=C[C@@](C)(N=C=O)O1,82 ± 3,-80 ± 3
C/C(O)=C/C1=C(O)C1>>CC(=O)C=C=C(C)O,139 ± 1,-114 ± 1
C/C(O)=C/C1=C(O)C1>>CC(=O)/C=C1/CC1O,141 ± 1,-74 ± 1
C/C(O)=C/C1=C(O)C1>>CC(O)/C=C1/CC1=O,174 ± 2,-6 ± 1
C/C(O)=C/C1=C(O)C1>>CC(=C=O)/C=C(/C)O,245 ± 1,-151 ± 1
C/C(O)=C/C1=C(O)C1>>CC(O)/C=C1C=C\1O,280 ± 1,52 ± 1
C/C(O)=C/C1=C(O)C1>>OC1=C([C@@H]2C[C@@H]2O)C1,330 ± 9,81 ± 1
C/C(O)=C/C1=C(O)C1>>C.O=C=CC1=C(O)C1,387 ± 1,86 ± 1
CNC=C=C(O)NC>>CNC([O-])=C=C[NH2+]C,62 ± 2,51 ± 2
CNC=C=C(O)NC>>CN/C=C\C(=O)NC,111 ± 2,-204 ± 2
CNC=C=C(O)NC>>C/N=C(O)/C=C/NC,151 ± 2,-125 ± 2
CNC=C=C(O)NC>>CN.CNC=C=C=O,160 ± 2,10 ± 2
CNC=C=C(O)NC>>C=N.CNCC#CO,249 ± 2,153 ± 2
C/C(O)=C/C(=O)C[Si](C)(C)C>>CC(=O)/C=C(\O)C[Si](C)(C)C,27 ± 3,4 ± 3
C=C(C)/N=C(C)\C(O)=C\N>>CC1=N[C@@H](C)C[C@H](N)C1=O,244 ± 3,-84 ± 3
COC(=O)[C@H]1[C@@H]2C=C[C@@H]21>>COC(=O)C1C=CC=C1,126 ± 9,-182 ± 2
COC(=O)[C@H]1[C@@H]2C=C[C@@H]21>>COC(=O)/C=C1\C=CC1,243 ± 8,-89 ± 2
COC(=O)[C@H]1[C@@H]2C=C[C@@H]21>>COC(=O)CC1=CC=C1,289 ± 9,73 ± 2
C/C=C1/N(CN)N1C(C)F>>C/C=C(\[N-]C(C)F)NC=[NH2+],225 ± 3,-72 ± 3
C/C=C1/N(CN)N1C(C)F>>C=CF.CCC1=NN1CN,267 ± 3,116 ± 3
C/C=C1/N(CN)N1C(C)F>>C/C=N\N(CN)/C(F)=C/C,287 ± 3,-61 ± 3
C/C=C1/N(CN)N1C(C)F>>CCC1=[N+]([C-](C)F)N1CN,294 ± 3,213 ± 3
N=C1CCNS1.NC1=N[SiH2]1>>N=C1[SiH2]N1C1(N)CCNS1,73 ± 3,-44 ± 3
N=C1CCNS1.NC1=N[SiH2]1>>N=C1[SiH2]N1NC1CCNS1,316 ± 3,84 ± 3
C=C(C)C(O)(F)CN(C)C>>C=C(C)C(=O)CN(C)C.F,203 ± 3,48 ± 3
C=C(C)C(O)(F)CN(C)C>>C=C(C)C(=O)F.CN(C)C,320 ± 9,28 ± 3
C=C(C)C(O)(F)CN(C)C>>CN(C)[C@@H]1C(C)(C)[C@@]1(O)F,362 ± 9,58 ± 3
C=CCC(=O)/C=C(\O)OC(F)(F)F>>C=CCC(=O)C=C=O.OC(F)(F)F,250 ± 4,65 ± 4